[R]CN=C=S with silane (addition): calculated barriers against R (gas phase, no zero-point energy; relative to separate molecules; lowest routes found)

R = 4-methylphenyl: Cc1ccc(CN=C=S)cc1.[SiH4] → Cc1ccc(C/N=C/S[SiH3])cc1

| R | barrier (eV) | reaction energy (eV) |
|---|---|---|
| ethynyl | 1.70 ± 0.02 | -1.00 ± 0.02 |
| 4-methylphenyl | 1.81 ± 0.04 | -1.08 ± 0.04 |
| chloromethyl | 1.76 ± 0.02 | -1.14 ± 0.02 |
| 4-fluorophenyl | 1.79 ± 0.04 | -1.10 ± 0.04 |
| cyclobutyl | 1.81 ± 0.03 | -1.04 ± 0.03 |
| fluoro | 1.79 ± 0.02 | -1.25 ± 0.02 |
| methylsulfinyl | 1.72 ± 0.02 | -1.15 ± 0.02 |
| methoxy | 1.78 ± 0.02 | -0.93 ± 0.02 |
| dimethylamino | 1.93 ± 0.02 | -1.00 ± 0.02 |
| 2-hydroxyethyl | 1.66 ± 0.02 | -1.12 ± 0.02 |
| acetyl | 1.86 ± 0.02 | -1.10 ± 0.02 |
| formyl | 1.80 ± 0.02 | -1.11 ± 0.02 |
| H | 1.78 ± 0.02 | -1.00 ± 0.02 |
| aminomethyl | 1.84 ± 0.02 | -1.07 ± 0.02 |